Calculated reactions (gas phase, electronic energies; relative to separate molecules; machine-learned potential, ±0.7 kcal/mol)

OC/[N:1]=[CH:2]\Br.c1c[cH:4][nH][cH:3]1>>OC[N:1]1[C@H:2](Br)[C@H:3]2C=C[C@@H:4]1N2
formed N1–C4, C2–C3
barrier 28.9 kcal/mol   ΔE 7.1 kcal/mol

O[CH2:1]/N=[CH:2]\Br.c1c[cH:3][cH:4][nH]1>>O/[CH:1]=N/[C@@H:2](Br)[C@@H:4]1NC=C[CH2:3]1
broken C1–H5; formed C2–C4, H5–C3
barrier 34.4 kcal/mol   ΔE -13.1 kcal/mol

Br/C=N\C[OH:1].c1c[cH:2][cH:3][nH]1>>Br/C=N\C[O:1][CH:3]1NC=C[CH2:2]1
broken O1–H4; formed O1–C3, H4–C2
barrier 53.0 kcal/mol   ΔE 5.2 kcal/mol